Isomers, calculated energies in kcal/mol (gas phase, electronic energies; best shapes found; machine-learned potential, ±0.6 kcal/mol)

isomer,energy
C/N=C(\C)CNC,0.0
CNC1(C)CN1C,14.8
CNC1(C)[CH-][NH+]1C,60.6

---

isomer,energy
C=COC(C)(Br)/N=C/C=O,0.0
C[C@@H]1O[C@@](C)(Br)N1C=C=O,2.1
C=COC(C)(Br)/N=C\C=O,6.6
C=C(Br)OC(C)/N=C\C=O,7.4

---

isomer,energy
C=C1OC(=O)C(C)N1O,0.0
C=CC(=O)O/C(C)=N/O,3.5
C=C1OC(=O)CCN1O,4.8
CC(=O)N(O)CC=C=O,7.1
C=C=C(O)O/C(C)=N/O,42.4

---

isomer,energy
CCC(=O)CCNN,0.0
CCC(C=O)CNN,6.3
CC/C(=C/NN)CO,14.7
CCC1(CNN)CO1,24.9

---

isomer,energy
C[C@@H]1O[SiH2]C[C@H]1F,0.0
CC(=O)C(F)C[SiH3],32.9
C=C(O)C(F)C[SiH3],44.7
C/C(O)=C(\F)C[SiH3],45.0
C[C@@]1(O)[C@@H](F)[C@@H]1[SiH3],55.6

---

isomer,energy
C=C(N=O)C(=O)O,0.0
O=C/C(=C/O)N=O,9.6
O=C=C(CO)N=O,15.1
O=C=C=NOCO,31.2

---

isomer,energy
CCC(C)C1=C(Br)N=CCO1,0.0
CC/C=C1/OCC(C)N=C1Br,0.6
CC/C(C)=C1\OCCN=C1Br,1.4
C=C/N=C(/Br)C(=O)C(C)CC,1.6
CC[C@@H](C)[C@@]12O[C@@H]1CN=C2Br,5.4
CC[C@@H](C)C1=[O+][CH-]C=N[C@H]1Br,31.5

---

isomer,energy
C/N=C1\C=C[SiH2]OC1N=O,0.0
C=NC1=CC[SiH2]OC1N=O,1.7
O=N[C@@H]1O[SiH2]C[C@H]2CN=C21,8.4
O=N[C@@H]1O[SiH2]C[C@@H]2CN=C21,9.4
C/N=C1/[C@@H](N=O)O[Si@H]2C[C@@H]12,17.9
C/N=C1/[C@H](N=O)O[Si@H]2C[C@@H]12,19.2
C=N[C-]1C=C[SiH2][OH+]C1N=O,63.5

---

isomer,energy
CC[C@@H]1CC(=O)O[C@@H](O)C1,0.0
CCC(CC=O)CC(=O)O,3.6
CCC(/C=C\O)CC(=O)O,12.1
CCC(C=C=O)CC(O)O,30.1
C=C(O)OC(O)/C=C/CC,42.1

---

isomer,energy
C/N=C1/ON(CO)[SiH](C)O1,0.0
C[SiH]1CN=C(O)ON1CO,19.4
C=NC(=O)ON(CO)[SiH2]C,31.3
C=NC1(O)OCN([SiH2]C)O1,38.1